Isomers by computed energy, kcal/mol (gas phase, electronic energies; best shapes found; ±0.6 kcal/mol)

isomer,energy
C=C(C)N(C)SC(C)(C)C,0
C=C(C)N(C)C(C)(C)SC,5
C=C(C)N(C)C(C)(C)[SH+][CH2-],60

isomer,energy
CCc1ccc(C)s1,0
C/C=C1/CC=C(C)S1,16
C/C=C1\CC=C(C)S1,17
C=C1S[C@@]2(CC)C[C@@H]12,46
CCC1=CC1C(C)=S,62
CCC1=C(C(C)=S)C1,62

isomer,energy
COC(F)(F)C#N,0
COC1=NC1(F)F,31
COC1(F)N=C1F,41
COC#[N+][C-](F)F,47

isomer,energy
CCCC=C=CC(=O)C[SiH3],0
C#CCCC(C)C(=O)C[SiH3],5
C[C@@H]1CC=C=C[C@]1(O)C[SiH3],26

isomer,energy
CC1=C(C)C(C)(C)SC1,0
C=C1SCC(C)C1(C)C,2
C=C1CSC(C)C1(C)C,5
C=C1SC(C)(C)C1(C)C,16
C=C(C)C(C)(C)C(C)=S,20
C=C(C)C(C)(C)C(=C)S,23
C=C1CC(C)(S)C1(C)C,25

isomer,energy
C=C(N)C(=O)C(=C)CCl,0
C=C(CCl)C(=O)C(C)=N,0
C=C(CCl)C1(O)NC1=C,37